Calculated start, saddle point and product (electronic energies, gas phase; from a machine-learned potential, ±0.03 eV)

CP(C)(=O)c1cccc(S)c1 → C[P+](C)(O)c1cccc([S-])c1 (hydrogen shift)

22
reactant, positions in Å
C 0.99 0.04 0.97
C 2.08 -0.81 1.08
C 2.28 -1.83 0.16
C 1.38 -2.01 -0.89
C 0.28 -1.16 -1.01
C 0.08 -0.14 -0.08
P -1.38 0.89 -0.31
C -0.77 2.59 -0.34
C -2.29 0.76 1.23
O -2.16 0.51 -1.51
S 1.67 -3.33 -2.02
H 0.85 0.83 1.69
H 2.79 -0.68 1.89
H 3.13 -2.49 0.26
H -0.44 -1.27 -1.81
H -1.62 3.27 -0.38
H -0.16 2.72 -1.23
H -0.17 2.81 0.54
H -1.68 1.01 2.09
H -2.65 -0.27 1.34
H -3.15 1.43 1.19
H 0.64 -3.07 -2.83

22
transition state, 2.47 eV above the reactant
C 1.59 0.56 0.76
C 2.62 -0.39 0.81
C 2.50 -1.55 0.05
C 1.46 -1.66 -0.90
C 0.83 -0.47 -1.29
C 0.68 0.52 -0.30
P -1.06 0.41 -0.03
C -1.52 1.20 1.51
C -2.00 1.21 -1.33
O -1.43 -1.08 0.05
S 0.42 -3.03 -1.15
H 1.47 1.27 1.57
H 3.38 -0.32 1.57
H 3.08 -2.43 0.30
H 0.11 -0.55 -2.09
H -0.98 0.72 2.32
H -2.59 1.08 1.67
H -1.27 2.26 1.48
H -1.68 0.82 -2.30
H -3.05 0.99 -1.19
H -1.83 2.28 -1.30
H -0.77 -1.94 -0.44

22
product, +1.65 eV relative to the reactant
C 1.34 0.08 0.93
C 2.53 -0.63 0.78
C 2.67 -1.60 -0.20
C 1.63 -1.95 -1.12
C 0.43 -1.21 -0.95
C 0.30 -0.23 0.04
P -1.26 0.52 0.16
C -1.34 1.75 1.44
C -1.79 1.26 -1.37
O -2.37 -0.56 0.52
S 1.80 -3.13 -2.31
H 1.22 0.83 1.70
H 3.36 -0.42 1.44
H 3.60 -2.13 -0.29
H -0.38 -1.43 -1.64
H -1.07 1.30 2.39
H -2.36 2.13 1.50
H -0.66 2.57 1.21
H -1.72 0.52 -2.16
H -2.81 1.61 -1.28
H -1.13 2.09 -1.61
H -2.02 -1.45 0.55

Bond lengths, start to saddle to product (Å; atoms in order): S11–H22 1.34, 1.76, 5.06; O10–H22 4.73, 1.20, 0.96


CCC1NC(Cl)=CO1 → CC/C=[NH+]\C(Cl)=C/[O-] (ring opening)

16
reactant, positions in Å
C 1.68 1.31 -0.82
C 1.08 0.48 0.30
C -0.43 0.49 0.27
N -0.98 -0.35 1.34
C -1.28 -1.56 0.65
Cl -1.69 -2.97 1.52
C -1.20 -1.39 -0.67
O -0.89 -0.09 -0.98
H 2.77 1.29 -0.77
H 1.38 0.93 -1.79
H 1.37 2.35 -0.75
H 1.38 0.87 1.28
H 1.41 -0.55 0.25
H -0.83 1.50 0.34
H -1.82 0.04 1.75
H -1.34 -2.08 -1.48

16
transition state, 1.03 eV above the reactant
C 1.57 1.43 -0.75
C 1.08 0.48 0.34
C -0.38 0.62 0.57
N -1.12 -0.30 1.18
C -1.07 -1.58 0.60
Cl -1.68 -2.90 1.50
C -1.00 -1.49 -0.78
O -0.69 -0.40 -1.35
H 2.65 1.35 -0.86
H 1.10 1.18 -1.70
H 1.34 2.46 -0.50
H 1.56 0.75 1.29
H 1.33 -0.55 0.12
H -0.79 1.62 0.59
H -2.03 -0.00 1.53
H -1.26 -2.37 -1.36

16
product, +0.75 eV relative to the reactant
C 1.28 1.63 -0.81
C 1.08 0.64 0.34
C -0.29 0.69 0.90
N -1.11 -0.32 1.03
C -1.07 -1.58 0.48
Cl -2.07 -2.73 1.31
C -0.67 -1.82 -0.86
O -0.17 -0.97 -1.60
H 2.32 1.61 -1.13
H 0.66 1.34 -1.65
H 1.04 2.64 -0.51
H 1.75 0.91 1.17
H 1.32 -0.37 0.02
H -0.65 1.61 1.34
H -1.93 -0.16 1.61
H -0.88 -2.84 -1.21

Changing bonds at start, saddle and product (Å; atoms numbered as listed): C3–O8 1.45, 2.20, 3.00


CB(S)O/C(C)=C\Cl → CB(S)C(Cl)C(C)=O ([1,3] shift of a group)

16
reactant, positions in Å
C -0.87 1.47 1.95
B -0.26 0.37 1.01
S 0.18 -1.30 1.59
O -0.08 0.68 -0.30
C 0.46 -0.21 -1.20
C -0.55 -0.88 -2.07
C 1.77 -0.38 -1.31
Cl 2.91 0.43 -0.31
H -1.77 1.11 2.45
H -1.11 2.38 1.40
H -0.15 1.73 2.74
H -0.27 -1.11 2.84
H -1.14 -0.13 -2.60
H -1.23 -1.48 -1.46
H -0.06 -1.53 -2.80
H 2.20 -1.05 -2.03

16
transition state, 1.90 eV above the reactant
C 0.20 1.25 1.86
B -0.12 0.19 0.74
S -0.64 -1.53 1.28
O -0.91 0.76 -0.48
C -0.09 0.01 -1.15
C -0.62 -0.98 -2.12
C 1.21 0.02 -0.61
Cl 2.14 1.49 -0.50
H -0.66 1.30 2.54
H 0.38 2.24 1.47
H 1.06 0.94 2.46
H -1.43 -1.13 2.29
H -1.13 -0.41 -2.90
H -1.37 -1.60 -1.62
H 0.16 -1.59 -2.56
H 1.84 -0.84 -0.81

16
product, +0.73 eV relative to the reactant
C 0.13 1.04 1.77
B -0.03 -0.43 1.27
S -0.57 -1.79 2.29
O -1.68 0.16 -0.85
C -0.55 -0.09 -1.21
C -0.04 0.26 -2.58
C 0.35 -0.83 -0.23
Cl 2.09 -0.48 -0.49
H -0.37 1.24 2.72
H -0.23 1.75 1.03
H 1.20 1.24 1.91
H -0.80 -1.11 3.42
H -0.87 0.56 -3.20
H 0.50 -0.58 -3.02
H 0.67 1.08 -2.49
H 0.23 -1.89 -0.44

Changing bonds at start, saddle and product (Å; atoms numbered as listed): B2–O4 1.37, 1.56, 2.75; B2–C7 3.18, 1.90, 1.60